Easiest computed reactions found for O=C(F)Cc1ccco1, by partner (gas phase, no zero-point energy; relative to the pair in contact; products in contact; closed-shell steps only; from a machine-learned potential, ±4 kJ/mol)

hydroxide: O.O=C(F)Cc1cc[c-]o1, barrier 4 kJ/mol, ΔE -16 kJ/mol
acetaldehyde enolate: C=CO.[O-]/C(F)=C\c1ccco1, barrier 5 kJ/mol, ΔE -53 kJ/mol
acetate: CC(=O)O.[O-]/C(F)=C/c1ccco1, barrier 24 kJ/mol, ΔE 8 kJ/mol
acetylium: CC(=O)F.[O+]#CCc1ccco1, barrier 58 kJ/mol, ΔE -9 kJ/mol
methaniminium: NCC1(CC(=O)F)C=CC=[O+]1, barrier 59 kJ/mol, ΔE 34 kJ/mol
nitronium: O=[N+]([O-])O/C(F)=C\C1C=CC=[O+]1, barrier 250 kJ/mol, ΔE 99 kJ/mol